Computed reactant, transition state and product (gas phase, electronic energies; ±0.6 kcal/mol)

N[C@@H]1O[C@]12CC2=O → C=C([O-])C(=O)C=[NH2+]

12
reactant, positions in Å
N -1.13 -1.58 -0.22
C -0.06 -0.88 -0.78
O 1.26 -0.93 -0.14
C 0.50 0.26 -0.10
C 0.05 1.16 1.05
C 0.74 1.69 -0.17
O 1.24 2.63 -0.71
H -1.10 -1.55 0.79
H -1.16 -2.54 -0.53
H -0.00 -0.93 -1.86
H 0.65 1.18 1.96
H -1.02 1.29 1.19

12
transition state, 13 kcal/mol above the reactant
N -0.90 -1.64 0.02
C -0.17 -0.89 -0.86
O 1.41 -0.79 -0.69
C 0.62 0.24 -0.46
C -0.19 1.35 1.01
C 0.77 1.60 -0.02
O 1.70 2.37 -0.15
H -0.69 -1.48 0.99
H -1.02 -2.61 -0.22
H -0.39 -1.03 -1.91
H 0.01 1.67 2.02
H -1.17 0.99 0.75

12
product, -4 kcal/mol relative to the reactant
N -0.80 -1.44 0.28
C -0.14 -1.03 -0.80
O 1.80 -0.08 -1.61
C 0.93 -0.06 -0.74
C -0.39 1.37 0.79
C 0.91 0.96 0.38
O 1.95 1.48 0.77
H -0.63 -0.99 1.17
H -1.58 -2.06 0.20
H -0.32 -1.56 -1.73
H -0.47 2.26 1.40
H -1.29 0.94 0.38

Changing bonds at start, saddle and product (Å; atoms numbered as listed): C2–O3 1.46, 1.60, 2.31; C4–C5 1.53, 2.01, 2.48


CC1[BH-](C=O)C1C#[O+] → CC1[BH-](C#[O+])C1C=O ([1,4] hydrogen shift)

15
reactant, positions in Å
C -0.21 1.12 1.27
C 0.82 0.36 0.45
B 0.66 0.11 -1.08
C -0.73 0.43 -1.78
O -0.78 1.07 -2.82
C 0.57 -1.15 0.32
C -0.65 -1.67 0.39
O -1.72 -2.10 0.45
H -0.03 2.19 1.17
H -0.15 0.86 2.32
H -1.22 0.92 0.93
H 1.83 0.49 0.82
H 1.59 -0.19 -1.74
H -1.70 0.13 -1.32
H 1.38 -1.87 0.28

15
transition state, 13 kcal/mol above the reactant
C -0.16 1.28 1.24
C 0.79 0.41 0.45
B 0.79 0.09 -1.08
C -0.66 0.26 -1.67
O -1.23 0.62 -2.64
C 0.47 -1.05 0.18
C -0.84 -1.50 0.00
O -1.64 -2.34 0.01
H 0.19 2.32 1.20
H -0.20 0.98 2.29
H -1.18 1.27 0.85
H 1.80 0.44 0.85
H 1.75 -0.04 -1.75
H -1.38 -0.20 -0.75
H 1.16 -1.84 0.44

15
product, -18 kcal/mol relative to the reactant
C -0.21 1.36 1.03
C 0.78 0.38 0.44
B 0.84 -0.02 -1.11
C -0.31 0.55 -1.88
O -1.16 1.03 -2.46
C 0.41 -1.03 0.11
C -0.98 -1.50 0.18
O -1.30 -2.66 0.31
H 0.19 2.37 0.96
H -0.40 1.13 2.08
H -1.17 1.35 0.52
H 1.78 0.46 0.86
H 1.81 -0.19 -1.77
H -1.77 -0.73 0.09
H 1.14 -1.80 0.28

Bond lengths, start to saddle to product (Å; atoms in order): C4–H14 1.12, 1.26, 2.76; C7–H14 2.70, 1.60, 1.11